[1,3] hydrogen shift: 15 computed examples (gas phase, electronic energies; closed-shell steps only; ±3 kJ/mol)

(barrier, reaction energy; kJ/mol)
N#CCC(=O)CON | N#C/C=C(/O)CON | 267 | 18
CS/C(O)=C(\C)C(C)C | CSC(=O)C(C)C(C)C | 225 | -85
O=C(O)CCSSCS | OC(O)=CCSSCS | 324 | 99
NC1=N[Si](N)(S)NC1 | NC1=N[Si](N)([S-])[NH2+]C1 | 112 | 31
C=C(N)C(=S)CC | [CH-]=C([NH3+])C(=S)CC | 287 | 243
CS(=O)CSSCc1cccs1 | [CH2-][S+](O)CSSCc1cccs1 | 225 | 129
CSSC[N+](=O)[O-] | CSS/C=[N+](/[O-])O | 260 | 59
NC[NH2+]CCC(=O)O | [NH3+]CNCCC(=O)O | 123 | 43
CC(=O)C1=NCCN1 | C=C(O)C1=NCCN1 | 301 | 32
CNN(C)C(=S)C(Cl)CC=O | [CH2-]N([NH2+]C)C(=S)C(Cl)CC=O | 278 | 244
O=[N+]([O-])CSSCCO | [O-]/[N+](O)=C/SSCCO | 264 | 57
NC1=N[Si](N)(S)NC1 | NC1=[NH+][Si](N)([S-])NC1 | 122 | 15
C/C(C(=O)NO)=C(\O)F | CC(C(=O)F)C(=O)NO | 245 | -83
N#CCSSC[N+](=O)[O-] | N#CCSS/C=[N+](/[O-])O | 263 | 56
N#CCSSCC(=O)O | N#CCSSC=C(O)O | 295 | 82